Easiest reactions found, calculated (electronic energies, gas phase; products apart; closed-shell steps only; ±3 kJ/mol)

Start: CCC1=CNN(C)C1C
* CCC1=C[NH2+]N(C)[C-]1C, barrier 286 kJ/mol, ΔE 227 kJ/mol
* C.CCc1cnn(C)c1, barrier 322 kJ/mol, ΔE -81 kJ/mol
* CCC1=CN[NH+](C)[C-]1C, barrier 342 kJ/mol, ΔE 203 kJ/mol